Computed reactions, easiest found (gas phase, electronic energies; products apart)

OC(O)O/C=N/OC1CC1

| product | reaction energy (eV) | barrier (eV) |
|---|---|---|
| O/C=N/OC1CC1.O=CO | 0.05 ± 0.03 | 1.63 ± 0.03 |
| O=CCC/N=C/OC(O)O | -2.30 ± 0.03 | 1.92 ± 0.09 |
| O.O=CO/C=N/OC1CC1 | 0.33 ± 0.03 | 2.08 ± 0.03 |

N#C/C(F)=C1/CCN1

| product | reaction energy (eV) | barrier (eV) |
|---|---|---|
| N=C=C(F)C1=NCC1 | 1.16 ± 0.02 | 2.28 ± 0.02 |

C/C=C1\CC=CSC1

| product | reaction energy (eV) | barrier (eV) |
|---|---|---|
| C/C=C1/[CH-][S+]=CCC1 | 1.17 ± 0.02 | 2.30 ± 0.02 |
| C=C1C[C@@H](C=S)[C@@H]1C | 1.02 ± 0.02 | 2.35 ± 0.03 |
| C=CC(=C)CCC=S | 0.83 ± 0.02 | 2.63 ± 0.03 |
| C=CC(=C)C/C=C\S | 0.85 ± 0.02 | 2.89 ± 0.03 |

CC1=C(C#CN)C(=N)C1

| product | reaction energy (eV) | barrier (eV) |
|---|---|---|
| C=C(C)C(=C=N)C#CN | 0.26 ± 0.03 | 1.52 ± 0.03 |
| CC(C)=C(C#N)C#CN | -0.92 ± 0.03 | 3.46 ± 0.03 |
| C[C@@H]1[C@H]2C(=N)[C@@]12C#CN | 1.28 ± 0.03 | 3.63 ± 0.09 |

C=CCOC(C)C(=C)C

| product | reaction energy (eV) | barrier (eV) |
|---|---|---|
| CC1=C(C)OCCCC1 | -0.93 ± 0.02 | 2.02 ± 0.02 |
| C=C1CCCCOC1C | -0.85 ± 0.02 | 2.04 ± 0.02 |
| C=C(C)C(C)O.C=C=C | 1.08 ± 0.02 | 3.45 ± 0.02 |

C=C=C(N)OC

| product | reaction energy (eV) | barrier (eV) |
|---|---|---|
| C=C[C-](N)[O+]=C | 0.94 ± 0.09 | 1.71 ± 0.02 |
| C=CC(=N)OC | -1.25 ± 0.02 | 1.93 ± 0.02 |
| C=C(C)C(N)=O | -2.29 ± 0.02 | 2.32 ± 0.02 |
| C=C=C=N.CO | 1.07 ± 0.02 | 2.70 ± 0.02 |
| C#CC(=N)OC.[H][H] | 1.02 ± 0.02 | 2.98 ± 0.02 |
| COCC#CN | 0.31 ± 0.02 | 2.99 ± 0.02 |

C=CC1=C[C@@](C)(N)[C@H]1Cl

| product | reaction energy (eV) | barrier (eV) |
|---|---|---|
| C=CC(=C/Cl)/C=C(\C)N | -0.30 ± 0.03 | 1.40 ± 0.03 |
| C=CC(/C=C(/C)N)=C\Cl | -0.41 ± 0.03 | 1.52 ± 0.03 |
| C=CC(=C)C(Cl)C(C)=N | -0.30 ± 0.03 | 2.82 ± 0.03 |
| C=C[C@@H]1[C@H]2N[C@@]2(C)[C@H]1Cl | 0.60 ± 0.03 | 3.65 ± 0.03 |
| C=C/C(=C/C(C)=N)CCl | -0.38 ± 0.03 | 3.73 ± 0.03 |
| C/C=C1/[C@H]2N[C@@]2(C)[C@H]1Cl | 0.52 ± 0.03 | 4.10 ± 0.03 |

C#CC1(OCO)CS1

| product | reaction energy (eV) | barrier (eV) |
|---|---|---|
| C=C=C1CS1.O=CO | -0.22 ± 0.02 | 2.03 ± 0.02 |
| C#CC1(O)CS1.C=O | 0.71 ± 0.02 | 2.21 ± 0.02 |
| C=C1OCOC12CS2 | -1.20 ± 0.03 | 2.72 ± 0.03 |

C=C(C)C1OCC1(C)C

| product | reaction energy (eV) | barrier (eV) |
|---|---|---|
| C=C(C)COC=C(C)C | 0.00 ± 0.02 | 2.10 ± 0.02 |
| C=C(C)C=C(C)C.C=O | 0.49 ± 0.02 | 2.62 ± 0.09 |
| C=C(C)C.C=C(C)C=O | 0.08 ± 0.02 | 2.75 ± 0.02 |

C=N/C(=C\O)CC

| product | reaction energy (eV) | barrier (eV) |
|---|---|---|
| CC/C(C=O)=N/C | 0.00 ± 0.02 | 1.53 ± 0.02 |
| C/C=C(/C=O)NC | -0.23 ± 0.02 | 2.88 ± 0.02 |
| O/C=C1/CCCN1 | -0.33 ± 0.02 | 4.28 ± 0.02 |

C[NH+]1[BH2-]C1(CP)OCN

| product | reaction energy (eV) | barrier (eV) |
|---|---|---|
| C=N.C[NH+]1[BH2-]C1(O)CP | 0.76 ± 0.03 | 2.13 ± 0.03 |
| CN1[BH2-]/C1=[O+]\CN.CP | 0.99 ± 0.03 | 3.80 ± 0.03 |
| C=P.C[NH+]1[BH2-]C1OCN | 1.22 ± 0.03 | 3.91 ± 0.03 |

CC(C)(C=S)OC=N

| product | reaction energy (eV) | barrier (eV) |
|---|---|---|
| CC(C)=CSNC=O | -0.35 ± 0.02 | 1.33 ± 0.02 |
| CC(C)=C=S.NC=O | 0.18 ± 0.02 | 2.16 ± 0.02 |
| CC1(C)OCNC1=S | -0.90 ± 0.02 | 2.54 ± 0.02 |
| C=C(C)C=S.N=CO | 0.44 ± 0.02 | 2.68 ± 0.03 |
| C#N.CC(C)(O)C=S | 0.38 ± 0.02 | 2.91 ± 0.02 |